Calculated reaction energies (gas phase, no zero-point energy; reactants and products apart; closed-shell steps only; from a machine-learned potential, ±0.7 kcal/mol)

**CC1=CS[C@H](Cl)[C@@H]1C**
* CC1=C[SH+]C(Cl)[C-]1C, energy change 53.3 kcal/mol
* C/C(C=S)=C(\C)CCl, energy change 15.2 kcal/mol
* C/C(=C\Cl)C(C)C=S, energy change 19.2 kcal/mol

**CC1=NN=COC(C)(Br)C1**
* Br.C=C1CC(C)=NN=CO1, energy change 21.6 kcal/mol
* CC1=CC(C)(Br)OCN=N1, energy change 17.1 kcal/mol
* C/C(Br)=C/C(C)=N\NC=O, energy change -1.1 kcal/mol
* C=C(Br)C/C(C)=N\NC=O, energy change 1.8 kcal/mol
* C=C(Br)C/C(C)=N\N=C/O, energy change 2.5 kcal/mol
* C=C1CC(C)(Br)OC=NN1, energy change 6.7 kcal/mol

**C=CN(CO)OC**
* C/C=N\CO.C=O, energy change -20.6 kcal/mol
* C/C=N\OC.C=O, energy change 7.3 kcal/mol

**C=C[C@](N)(N[C@H](C)S)ON**
* C=C[C@](N)([NH2+][C@H](C)[S-])ON, energy change 16.9 kcal/mol
* C=CC(N)(/N=C/C)ON.S, energy change 14.9 kcal/mol
* C[C@H]1N[C@](N)(ON)[C@@H](C)S1, energy change -23.1 kcal/mol

**C[SiH2]C(C)Cl.O[C@]12C=C1[C@@H]2Cl**
* C[C@H](Cl)[Si@H](C)[C@H]1C=C(O)[C@H]1Cl, energy change -79.0 kcal/mol
* C[SiH2][C@]1([C@H](C)Cl)C=C(O)[C@H]1Cl, energy change -72.7 kcal/mol

**C/C(Cl)=C(/C)C1CC1**
* CC1=CCCC1(C)Cl, energy change -28.3 kcal/mol
* C=C(Cl)/C(C)=C/CC, energy change -7.7 kcal/mol
* C=C=C(C)C1CC1.Cl, energy change 30.6 kcal/mol
* C=CC/C(C)=C(\C)Cl, energy change -6.2 kcal/mol
* C=C(C)/C(C)=C(\C)Cl, energy change -9.2 kcal/mol